Isomers by computed energy, kcal/mol (gas phase, electronic energies; best shapes found; machine-learned potential, ±0.8 kcal/mol)

NC1NC(O)=NO1  0.0
N=C(N)/C(O)=N\O  3.2
N[C@H]1N[C@]1(O)N=O  43.1
N=C[NH2+]/C(O)=N/[O-]  62.0

C[C@H]1SC(=O)C[C@H]2C[C@@H]2C1=O  0.0
CC(=O)SC(C)C(=O)C1=CC1  27.4
C=C1O[C@](O)(C2=CC2)[C@@H](C)S1  43.2
C=C(OC(=O)C1=CC1)SCC  46.8
C=C(O)SC(C)C(=O)C1=CC1  49.9
C/C=C(\OCC(O)=S)C1=CC1  53.0
C=C(O)SC(C)C(O)=C1C=C1  66.1